Calculated barriers (gas phase, no zero-point energy; closed-shell steps only)

**CCC(/C=C/S)CN**
→ C=N.CC/C=C/CS: barrier 54.1 ± 0.6 kcal/mol
→ C=N.CC/C=C\CS: barrier 55.3 ± 0.6 kcal/mol
→ CC[C@@H](CN)[C@H]1CS1: barrier 56.3 ± 2.1 kcal/mol
→ CCC(CN)CC=S: barrier 60.3 ± 0.6 kcal/mol
→ C=C(/C=C/S)CC.N: barrier 68.4 ± 0.6 kcal/mol
→ CC[C@@H]1CN[C@@H]1CS: barrier 70.6 ± 0.6 kcal/mol
→ C#CC(CC)CN.S: barrier 86.1 ± 0.6 kcal/mol
→ C=N.CCC/C=C/S: barrier 102.2 ± 0.6 kcal/mol


**O=C(Br)C1(F)CNC1**
→ C=NC/C(F)=C(\O)Br: barrier 41.8 ± 0.6 kcal/mol
→ FC1(Br)OC12CNC2: barrier 70.0 ± 0.6 kcal/mol
→ F.O=C(Br)C1=CNC1: barrier 70.9 ± 0.6 kcal/mol
→ O=C(Br)C1(CF)CN1: barrier 81.4 ± 0.6 kcal/mol


**CS[C@@H]1CCC=C[C@H]1[Si](C)(C)C**
→ C=C/C=C/[Si](C)(C)C.C=CSC: barrier 65.4 ± 0.8 kcal/mol


**C=CC(C(=O)Cl)C(=O)C=N**
→ O=C=CNC/C=C\C(=O)Cl: barrier 49.5 ± 0.7 kcal/mol
→ C=C/C(C(=O)Cl)=C(/O)C=N: barrier 59.7 ± 0.7 kcal/mol
→ C[C@@H]1N=CC(=O)[C@H]1C(=O)Cl: barrier 73.8 ± 0.7 kcal/mol
→ C=C[C@@H]1C(=C=N)O[C@@]1(O)Cl: barrier 85.0 ± 0.7 kcal/mol